Loss of acetone: 5 computed examples (electronic energies, gas phase; products apart; closed-shell steps only; machine-learned potential, ±3 kJ/mol)

reaction energy, barrier in kJ/mol
C=C(N)C(N)C(C)(C)O → C=C(N)CN.CC(C)=O: +50, 350
CC(C)(O)C(=N)C(N)=O → CC(C)=O.N=C=C(N)O: +252, 257
CC(C)(O)C(=N)C(N)=O → CC(C)=O.N=CC(N)=O: +68, 386
C=C(N)C(N)C(C)(C)O → C/C(N)=C\N.CC(C)=O: +55, 157
CC(C)(O)/C(F)=C\Cl → CC(C)=O.F/C=C/Cl: +47, 346